Reactions found by calculation (gas phase, electronic energies; products apart; closed-shell steps only)

C[C@@H]1[C@H]2C[NH:1][C@:2]1([CH3:3])C2>>C[C@@H]1[C@@H](C[NH2:1])C[C:2]1=[CH2:3]
broken N1–C2, C3–H4; formed N1–H4
barrier 75 ± 1 kcal/mol; energy change 5 ± 1 kcal/mol

C[C@@H:1]1[C@H]2C[NH:2][C@:3]1(C)C2>>C[CH2:1]C1C[N:2]=[C:3](C)C1
broken C1–C3, N2–H4; formed C1–H4
barrier 88 ± 1 kcal/mol; energy change -24 ± 1 kcal/mol

C=C(CS)[C:1](C)([OH:2])[Cl:3]>>C=C(CS)[C:1](C)=[O:2].[ClH:3]
broken C1–Cl3, O2–H4; formed Cl3–H4
barrier 29 ± 1 kcal/mol; energy change 6 ± 1 kcal/mol

C=C(CS)[C:1](O)([CH3:2])[Cl:3]>>C=C(CS)[C:1](O)=[CH2:2].[ClH:3]
broken C1–Cl3, C2–H4; formed Cl3–H4
barrier 35 ± 1 kcal/mol; energy change 17 ± 1 kcal/mol

CC(O)(Cl)[C:2](C[SH:3])=[CH2:1]>>C[C@](O)(Cl)[C@@:2]1([CH3:1])C[S:3]1
broken S3–H4; formed C1–H4, C2–S3
barrier 57 ± 1 kcal/mol; energy change -6 ± 1 kcal/mol

C=C(CS)[C:1](Cl)([CH3:2])[OH:3]>>C=C(CS)[C:1](Cl)=[CH2:2].[OH2:3]
broken C1–O3, C2–H4; formed O3–H4
barrier 79 ± 1 kcal/mol; energy change 16 ± 1 kcal/mol

N=C(N)[O:3][N:2]=[NH:1]>>N=C(N)[OH:3].[N:1]#[N:2]
broken N1–H4, N2–O3; formed O3–H4
barrier 21 ± 1 kcal/mol; energy change -79 ± 1 kcal/mol

N=[C:3]([O:2]N=[NH:1])[NH2:4]>>N([NH2:1])=[O:2].N=[C:3]=[NH:4]
broken O2–C3, N4–H5; formed N1–H5
barrier 57 ± 1 kcal/mol; energy change 19 ± 1 kcal/mol

CCCOC([C:2](C)=[CH2:1])[SH:3]>>CCCOC1[C:2](C)([CH3:1])[S:3]1
broken S3–H4; formed C1–H4, C2–S3
barrier 50 ± 1 kcal/mol; energy change -8 ± 1 kcal/mol

CCCO[CH:3]([C:2](C)=[CH2:1])[SH:4]>>CCCO[C@@H:3]1[CH2:1][C@@:2]1(C)[SH:4]
broken C3–S4; formed C1–C3, C2–S4
barrier 59 ± 1 kcal/mol; energy change 7 ± 1 kcal/mol

CCCOC([C:2](C)=[CH2:1])[SH:3]>>CCCO[C@@H]1[C@H:2](C)[CH2:1][S:3]1
broken S3–H4; formed C1–S3, C2–H4
barrier 61 ± 2 kcal/mol; energy change -4 ± 1 kcal/mol